Calculated reactions, lowest barriers found (gas phase, no zero-point energy; reactants and products apart; closed-shell steps only)

Reactions of BCC(N)(CC)C(C)(C)Cl

| product | reaction energy (kcal/mol) | barrier (kcal/mol) |
|---|---|---|
| [BH2-]=CC([NH3+])(CC)C(C)(C)Cl | 26 ± 1 | 44 ± 1 |
| BCC(N)(CC)C(=C)C.Cl | 20 ± 1 | 49 ± 1 |
| BC.CCC(=N)C(C)(C)Cl | 14 ± 1 | 65 ± 1 |
| BC/C(=C\C)C(C)(C)Cl.N | 14 ± 1 | 78 ± 1 |
| B/C=C(\N)C(C)(C)Cl.CC | 5 ± 1 | 79 ± 1 |
| BC[C-]([NH3+])CC.C=C(C)Cl | 92 ± 1 | 87 ± 1 |
| BCC(=N)CC.CC(C)Cl | 15 ± 1 | 97 ± 1 |

Reactions of CC1=C(F)COCC1C

| product | reaction energy (kcal/mol) | barrier (kcal/mol) |
|---|---|---|
| C=C(C)/C(C)=C(/F)CO | 11 ± 1 | 78 ± 1 |

Reactions of B/N=C\Cl.NCCCBS

| product | reaction energy (kcal/mol) | barrier (kcal/mol) |
|---|---|---|
| BN=CNCCCBS.Cl | -12 ± 1 | 18 ± 1 |
| BNC(Cl)B(S)CCCN | -36 ± 1 | 39 ± 1 |
| B/N=C\B(S)CCCN.Cl | -14 ± 1 | 52 ± 1 |

Reactions of CCS[C@](C)(C[C@H](C)P)NN

| product | reaction energy (kcal/mol) | barrier (kcal/mol) |
|---|---|---|
| CC=P.CCSC(C)(C)NN | 20 ± 1 | 85 ± 2 |
| C.CCSC(C)(CC=P)NN | 19 ± 1 | 92 ± 2 |

Reactions of C=C=N/C(F)=C(\C)P

| product | reaction energy (kcal/mol) | barrier (kcal/mol) |
|---|---|---|
| C=C/N=C(/F)C(=C)P | -8 ± 1 | 32 ± 1 |
| C=C/N=C(\F)C(C)=P | -16 ± 1 | 60 ± 1 |
| C=C1CC(P)C(F)=N1 | -30 ± 1 | 77 ± 2 |
| C#CN=C=C(C)P.F | 35 ± 1 | 77 ± 1 |

Reactions of COC(C)(C)[SiH](C)N

| product | reaction energy (kcal/mol) | barrier (kcal/mol) |
|---|---|---|
| CO[SiH](N)C(C)(C)C | -34 ± 1 | 49 ± 1 |
| C=C(C)[SiH](C)N.CO | 13 ± 1 | 59 ± 1 |
| C=[O+][C-](C)C.C[SiH2]N | 70 ± 1 | 72 ± 1 |
| C.CC(C)=O.C[Si-]=[NH2+] | 27 ± 1 | 76 ± 1 |
| C=O.CC(C)[SiH](C)N | 9 ± 1 | 82 ± 2 |
| C.COC(C)(C)[SiH]=N | 50 ± 1 | 82 ± 1 |
| COC(C)C.C[SiH]=N | 45 ± 1 | 86 ± 1 |

Reactions of COC(N)=C=C=C=S

| product | reaction energy (kcal/mol) | barrier (kcal/mol) |
|---|---|---|
| COC(=N)C=C=C=S | -19 ± 2 | 42 ± 2 |
| CC(=C=C=S)C(N)=O | -48 ± 2 | 49 ± 2 |
| C=O.NC#CC=C=S | 14 ± 2 | 56 ± 2 |
| CO.N=C=C=C=C=S | 28 ± 2 | 61 ± 2 |

Reactions of C#C[C@H]1C[C@@H]1OCN

| product | reaction energy (kcal/mol) | barrier (kcal/mol) |
|---|---|---|
| C#C[C@H]1C[C@@H]1O.C=N | 19 ± 1 | 55 ± 1 |
| C#C/C=C/COCN | -5 ± 1 | 64 ± 1 |
| C=C1[C@@H]2C(OCN)[C@@H]12 | 13 ± 1 | 91 ± 2 |

Reactions of CCN(C)OC(F)=C=O

| product | reaction energy (kcal/mol) | barrier (kcal/mol) |
|---|---|---|
| CCN(C)C(=O)C(=O)F | -91 ± 1 | 10 ± 1 |

Reactions of CC/C=C1\ON1C

| product | reaction energy (kcal/mol) | barrier (kcal/mol) |
|---|---|---|
| CCC1C(=O)N1C | -42 ± 1 | 12 ± 2 |

Reactions of BSCCC=C.C=NC/N=C\Cl

| product | reaction energy (kcal/mol) | barrier (kcal/mol) |
|---|---|---|
| BSCCC1C=NCN(CCl)C1 | -38 ± 1 | 46 ± 1 |

Reactions of C=C1CC(C)BN=N1

| product | reaction energy (kcal/mol) | barrier (kcal/mol) |
|---|---|---|
| C=C1CC(C)B=[NH+][N-]1 | 26 ± 2 | 66 ± 2 |
| C=C1CC2C[BH-]2[NH+]=N1 | 1 ± 1 | 73 ± 2 |
| CC1=NN=BC(C)C1 | 8 ± 1 | 74 ± 1 |